Lowest calculated barriers found (gas phase, electronic energies; reactants and products apart)

**CC[C@H](O)[C@]1(C)CC1=O**
* CC(C)=C=O.CCC=O, barrier 41.4 ± 0.4 kcal/mol; ΔE -4.0 ± 0.4 kcal/mol
* CC.CC1(C=O)CC1=O, barrier 88.1 ± 0.4 kcal/mol; ΔE 12.6 ± 0.4 kcal/mol

**C#CNC(C)(C)CC**
* C=C(C)CC.C=C=N, barrier 48.4 ± 0.6 kcal/mol; ΔE 6.5 ± 0.6 kcal/mol
* C=C=NC(C)(C)CC, barrier 73.3 ± 0.6 kcal/mol; ΔE -15.5 ± 0.6 kcal/mol
* C=C1NC(C)(C)C1C, barrier 83.8 ± 2.1 kcal/mol; ΔE -18.1 ± 0.6 kcal/mol
* C#CN=C(C)C.CC, barrier 93.2 ± 0.6 kcal/mol; ΔE 14.2 ± 0.6 kcal/mol
* C.C#C/N=C(/C)CC, barrier 94.5 ± 0.6 kcal/mol; ΔE 12.2 ± 0.6 kcal/mol

**C=C(N)C(N)S.CC(C)/N=C\F**
* CC(C)/N=C\CC(=N)C(N)S.F, barrier 28.8 ± 0.8 kcal/mol; ΔE -6.1 ± 0.8 kcal/mol
* CC(C)/N=C\C[C@](N)(F)[C@@H](N)S, barrier 29.2 ± 0.8 kcal/mol; ΔE -21.4 ± 0.8 kcal/mol